Easiest reactions found, calculated (gas phase, electronic energies; products apart; closed-shell steps only)

C=NCN=C=NS
  C=NCN(S)C#N   energy change -22 ± 2 kJ/mol; activation energy 123 ± 2 kJ/mol
  [S-][N+]1=C=NCNC1   energy change 102 ± 9 kJ/mol; activation energy 143 ± 2 kJ/mol
  C=NCNC#[N+][S-]   energy change 37 ± 2 kJ/mol; activation energy 220 ± 2 kJ/mol
  SNC1=NCN=C1   energy change -125 ± 2 kJ/mol; activation energy 319 ± 2 kJ/mol

CC=C=C(S)C(C)S
  C/C=C\[C@]1(S)S[C@@H]1C   energy change -48 ± 2 kJ/mol; activation energy 132 ± 2 kJ/mol
  CC=S.CCC#CS   energy change 108 ± 2 kJ/mol; activation energy 192 ± 2 kJ/mol
  CCC1=C(C(C)S)S1   energy change 48 ± 2 kJ/mol; activation energy 230 ± 2 kJ/mol
  CC#C/C(S)=C/C.S   energy change 73 ± 2 kJ/mol; activation energy 232 ± 2 kJ/mol
  C=CS.CCC#CS   energy change 120 ± 2 kJ/mol; activation energy 255 ± 2 kJ/mol
  CCC1=C(S)C(C)S1   energy change -74 ± 2 kJ/mol; activation energy 269 ± 3 kJ/mol

COC(CN)(CO)OCPC
  CO/C(=C\N)CO.CPCO   energy change 64 ± 3 kJ/mol; activation energy 259 ± 3 kJ/mol

C=C(O)/C(O)=C/C
  CC1CC(O)=C1O   energy change 42 ± 1 kJ/mol; activation energy 185 ± 1 kJ/mol
  C=C(O)C(=O)CC   energy change -61 ± 1 kJ/mol; activation energy 268 ± 1 kJ/mol

CC1C/C1=C(\Br)C#CSC#N
  CC1=C(C(Br)=C=CSC#N)C1   energy change 32 ± 3 kJ/mol; activation energy 223 ± 3 kJ/mol
  CC1C=C1C(Br)=C=CSC#N   energy change 45 ± 3 kJ/mol; activation energy 336 ± 3 kJ/mol

CCC(Cl)N(O)CC
  CC/N=C(/Cl)CC.O   energy change -88 ± 2 kJ/mol; activation energy 275 ± 2 kJ/mol
  C/C=N/C(Cl)CC.O   energy change -102 ± 2 kJ/mol; activation energy 279 ± 2 kJ/mol
  C=C.CCC(Cl)NO   energy change 108 ± 2 kJ/mol; activation energy 328 ± 2 kJ/mol

OC#CSCO
  C=O.OC=C=S   energy change 25 ± 2 kJ/mol; activation energy 141 ± 2 kJ/mol
  C=O.OC#CS   energy change 83 ± 2 kJ/mol; activation energy 229 ± 2 kJ/mol
  [O-]C=C=[S+]CO   energy change 29 ± 2 kJ/mol; activation energy 239 ± 2 kJ/mol

C/C(N)=C1/CCON1
  CC1(N)OCCC1=N   energy change -178 ± 2 kJ/mol; activation energy 109 ± 3 kJ/mol
  C=C([NH-])C(C)=[NH2+].C=O   energy change 76 ± 9 kJ/mol; activation energy 123 ± 2 kJ/mol
  CC(N)C(=N)CC=O   energy change -150 ± 2 kJ/mol; activation energy 124 ± 2 kJ/mol
  C[C@]1(N)[C@H]2CCON21   energy change 38 ± 2 kJ/mol; activation energy 273 ± 2 kJ/mol

C=C/C(S)=C(\CCl)SC
  CSC1(CCl)CC=C1S   energy change 24 ± 3 kJ/mol; activation energy 159 ± 3 kJ/mol
  C/C=C([S-])/C(CCl)=[S+]/C   energy change 99 ± 9 kJ/mol; activation energy 167 ± 3 kJ/mol
  C/C=C(S)\C(=C/Cl)SC   energy change -1 ± 3 kJ/mol; activation energy 171 ± 3 kJ/mol
  C=C(SC)/C(S)=C\CCl   energy change 2 ± 3 kJ/mol; activation energy 174 ± 3 kJ/mol
  C=CC(=S)C(=C)SC.Cl   energy change 66 ± 3 kJ/mol; activation energy 190 ± 3 kJ/mol
  C=CC(=S)C(CCl)SC   energy change 7 ± 3 kJ/mol; activation energy 255 ± 3 kJ/mol
  C.C=CC(=S)C(=S)CCl   energy change 69 ± 3 kJ/mol; activation energy 257 ± 3 kJ/mol

C[Si@]1(S)C[C@H]1O
  CC(O)[Si](C)=S   energy change -83 ± 2 kJ/mol; activation energy 154 ± 2 kJ/mol
  C=C[Si](C)(O)S   energy change -246 ± 2 kJ/mol; activation energy 181 ± 2 kJ/mol
  C[Si]1(S)C=C1.O   energy change 43 ± 2 kJ/mol; activation energy 275 ± 2 kJ/mol
  C[Si](C)(S)C=O   energy change -113 ± 2 kJ/mol; activation energy 283 ± 2 kJ/mol

CNC(C)(C[SiH3])COC
  CN(C)C(C)(CO)C[SiH3]   energy change -1 ± 3 kJ/mol; activation energy 326 ± 3 kJ/mol
  CNC(C)(C)C[SiH2]OC   energy change -154 ± 3 kJ/mol; activation energy 340 ± 3 kJ/mol
  C.C/N=C(/C[SiH3])COC   energy change 68 ± 3 kJ/mol; activation energy 356 ± 9 kJ/mol
  C=O.CNC(C)(C)C[SiH3]   energy change 43 ± 3 kJ/mol; activation energy 385 ± 9 kJ/mol
  C.CNC(C)(C=O)C[SiH3]   energy change -2 ± 3 kJ/mol; activation energy 386 ± 9 kJ/mol
  C/N=C(\C)COC.C[SiH3]   energy change 64 ± 3 kJ/mol; activation energy 405 ± 3 kJ/mol
  C/N=C(/C)COC.C[SiH3]   energy change 68 ± 3 kJ/mol; activation energy 416 ± 3 kJ/mol
  C/N=C(\C)C[SiH3].COC   energy change 73 ± 3 kJ/mol; activation energy 441 ± 3 kJ/mol

C=C1CNC(Cl)(C=N)C1
  C=C1CN=C(C=N)C1.Cl   energy change 32 ± 3 kJ/mol; activation energy 78 ± 3 kJ/mol
  C[C@]12CN[C@](Cl)(C=N1)C2   energy change -33 ± 3 kJ/mol; activation energy 322 ± 3 kJ/mol
  C=C(C)C/N=C(/Cl)C=N   energy change 60 ± 3 kJ/mol; activation energy 326 ± 9 kJ/mol
  C[C@]12CN1[C@](Cl)(C=N)C2   energy change 106 ± 3 kJ/mol; activation energy 370 ± 3 kJ/mol